Calculated reactions, lowest barriers found (electronic energies, gas phase; products apart; closed-shell steps only)

C[C@H]1C(=O)OC[C@H]1C(=O)O

| product | reaction energy (kcal/mol) | barrier (kcal/mol) |
|---|---|---|
| C[C@H]1C(=O)OC(=O)[C@@H]1CO | 5.4 ± 0.4 | 48.8 ± 0.4 |
| C[C@@H]1[C@H]2CO[C@]1(O)OC2=O | 15.7 ± 0.4 | 53.6 ± 0.4 |
| CC(=C=O)C(CO)C(=O)O | 31.9 ± 0.4 | 79.0 ± 0.4 |
| CC1CCOC1=O.O=C=O | -6.4 ± 0.4 | 79.8 ± 0.4 |
| C[C@@H](C=O)[C@@H](C=O)C(=O)O | 22.8 ± 0.4 | 81.6 ± 0.4 |
| C=C(C(=O)O)C(C)C(=O)O | 5.0 ± 0.4 | 86.2 ± 0.4 |

---

O=C1OCCC1CCO

| product | reaction energy (kcal/mol) | barrier (kcal/mol) |
|---|---|---|
| O[C@@]12OCC[C@@H]1CCO2 | 5.1 ± 0.4 | 44.2 ± 0.4 |
| C=CC1CCOC1=O.O | 14.2 ± 0.4 | 71.9 ± 0.4 |
| C=CO.OC1=CCCO1 | 47.3 ± 0.4 | 75.9 ± 0.4 |
| O=CCC(C=O)CCO | 22.4 ± 0.4 | 83.9 ± 0.4 |
| C=CC(CCO)C(=O)O | 10.2 ± 0.4 | 91.9 ± 0.4 |
| C=O.CC1CCOC1=O | 19.6 ± 0.4 | 94.5 ± 0.4 |

---

O=C1OC[C@H]([C@H]2CO2)[C@@H]1O

| product | reaction energy (kcal/mol) | barrier (kcal/mol) |
|---|---|---|
| CC(=O)[C@H]1COC(=O)[C@H]1O | -29.8 ± 0.4 | 59.7 ± 2.1 |
| O=CC[C@H]1COC(=O)[C@H]1O | -25.7 ± 0.4 | 63.6 ± 2.1 |

---

CC(=O)OC1CCOC1=O

| product | reaction energy (kcal/mol) | barrier (kcal/mol) |
|---|---|---|
| CC(=O)O.O=C1C=CCO1 | 8.9 ± 0.4 | 51.6 ± 0.4 |
| CC(=O)OC1=C(O)OCC1 | 24.7 ± 0.4 | 53.4 ± 0.4 |
| CC1(O)OC2=C(OCC2)O1 | 49.5 ± 0.4 | 60.4 ± 0.4 |
| C=C(O)OC1CCOC1=O | 24.5 ± 0.4 | 75.5 ± 0.4 |
| C=C=O.O=C1OCCC1O | 37.0 ± 0.4 | 77.0 ± 0.4 |
| CC(=O)OC(C=O)CC=O | 20.9 ± 0.4 | 82.1 ± 0.4 |
| CC(=O)OC(=C=O)CCO | 40.1 ± 0.4 | 84.3 ± 0.4 |
| C=CC(OC(C)=O)C(=O)O | 6.9 ± 0.4 | 88.8 ± 0.6 |

---

C#C[C@H]1COC(=O)[C@H]1S

| product | reaction energy (kcal/mol) | barrier (kcal/mol) |
|---|---|---|
| C#C[C@H]1CO[C@@]2(O)S[C@@H]12 | 22.0 ± 0.6 | 37.3 ± 0.6 |
| C=C=CCOC(=O)C=S | 18.4 ± 0.6 | 44.3 ± 0.6 |
| C#C[C@@H](CO)[C@@H]1SC1=O | 26.5 ± 0.6 | 49.1 ± 0.6 |
| C=C1S[C@@H]2C(=O)OC[C@H]12 | -17.6 ± 0.6 | 68.1 ± 2.1 |
| S/C=C1\OC=C=CCO1 | 48.7 ± 0.6 | 72.0 ± 0.6 |
| C#CC1COC(O)=C1S | 18.4 ± 0.6 | 78.6 ± 0.6 |
| C#CC(CO)C(S)=C=O | 31.2 ± 0.6 | 79.2 ± 0.6 |
| C#C[C@@H](C=O)[C@H](S)C=O | 22.9 ± 0.6 | 81.4 ± 0.6 |
| C#CCCOC(=O)C=S | 19.1 ± 0.6 | 85.5 ± 0.6 |

---

O=C1CC(Cl)CO1

| product | reaction energy (kcal/mol) | barrier (kcal/mol) |
|---|---|---|
| Cl.O=C1C=CCO1 | 13.9 ± 0.5 | 58.5 ± 0.5 |
| Cl.O=C1CC=CO1 | 16.5 ± 0.5 | 64.0 ± 0.5 |
| O=C1CC(CCl)O1 | 12.6 ± 0.5 | 68.9 ± 0.5 |
| O=C1CCC(Cl)O1 | -3.2 ± 0.5 | 72.3 ± 0.5 |
| C=CCOC(=O)Cl | 18.8 ± 0.5 | 75.9 ± 0.5 |
| OC1=CC(Cl)CO1 | 20.5 ± 0.5 | 77.8 ± 0.5 |
| O=C=CC(Cl)CO | 29.2 ± 0.5 | 78.7 ± 0.5 |
| O=CCC(Cl)C=O | 21.6 ± 0.5 | 80.2 ± 0.5 |
| O=C1OCCC1Cl | 2.3 ± 0.5 | 80.2 ± 0.6 |
| C=C(Cl)CC(=O)O | 6.3 ± 0.5 | 91.2 ± 0.5 |